Isomers by computed energy, kcal/mol (gas phase, electronic energies; best shapes found; from a machine-learned potential, ±0.3 kcal/mol)

C=C(Cl)C=O < OC=C=CCl < C#CC(O)Cl < C=C1OC1Cl
0.0, 24.4, 25.6, 30.2

N#CC(O)Cl < OC1=NC1Cl < OC=C=NCl
0.0, 27.9, 49.6